Isomers, calculated energies in kJ/mol (gas phase, no zero-point energy; best shapes found; from a machine-learned potential)

C=CC(C)(C)C#CCCl  0
C=CC1(C)C/C1=C/CCl  1 ± 3
CC1C(=C=CCl)C1(C)C  48 ± 3

C=CC(C(=O)F)/C(CC)=N/C  0
C=N[C@]1(CC)[C@H](C)[C@H]1C(=O)F  4 ± 3
C=CC(C(=O)F)/C(CC)=N\C  4 ± 3
C=N/C(CC)=C(C)/C=C(\O)F  70 ± 3
C=N[C@@]1(CC)/C(=C(\O)F)[C@H]1C  153 ± 3

CSC(C)(C)C1CP1  0
CSC(C)(C)C(C)=P  4 ± 2
C=C(P)C(C)(C)SC  15 ± 2
CSC1(P)CC1(C)C  42 ± 2

C=C(F)C(C)CC  0
CC[C@H]1C[C@]1(C)F  34 ± 2
CC[C@]1(C)C[C@H]1F  44 ± 2

C=C(C)OC(=O)COC  0
C=C1COC(COC)O1  67 ± 2
C=C1CC(O)(COC)O1  71 ± 2
C=C(C)O/C(O)=C\OC  106 ± 2

C#CC#CC(=C)OC  0
C=C=C=C=C=COC  45 ± 1
C=C=C=C1C=C1OC  125 ± 1
COC1=C=C=C=CC1  192 ± 1

NCC1CP1  0
NCCC=P  14 ± 1
NC/C=C/P  21 ± 1
PCC1CN1  59 ± 2
[NH3+]C/[C-]=C/P  310 ± 1

CC1CC(=O)C=P1  0
C#CCC(C)P=O  120 ± 2
CC1CC23C=P12O3  258 ± 2

CC/C=C(\CC)C(C)=O  0
CCCC1(C(C)=O)CC1  32 ± 2
C/C=C1/[C@H](CC)[C@]1(C)O  142 ± 2

CC1=C(C)[Si](C)(C)OC1=N  0
CC1=C(C)[Si](C)(C)ON=C1  192 ± 3
[C-]#[N+]O[Si](C)(C)/C(C)=C/C  353 ± 3